Computed reactant, transition state and product (gas phase, no zero-point energy; ±0.6 kcal/mol)

C/C(=N\Br)NC(C)OS → C/C(NBr)=[NH+]/C(C)O[S-] ([1,6] hydrogen shift)

Start (Å)
C 1.26 -2.26 -0.46
C 0.74 -1.02 0.21
N 1.13 -0.50 1.32
Br 2.44 -1.50 2.23
N -0.29 -0.39 -0.45
C -0.75 0.89 -0.01
C -1.97 1.32 -0.79
O 0.31 1.86 -0.21
S 0.60 2.87 1.06
H 1.13 -3.12 0.20
H 2.33 -2.16 -0.64
H 0.75 -2.45 -1.39
H -0.34 -0.56 -1.44
H -0.94 0.83 1.06
H -2.78 0.61 -0.65
H -2.29 2.30 -0.44
H -1.72 1.40 -1.85
H 1.29 2.00 1.82

Saddle point (Å), 27.5 kcal/mol above the start
C 0.59 -2.33 0.44
C 0.56 -0.85 0.29
N 1.67 -0.13 0.43
Br 3.18 -0.87 1.18
N -0.58 -0.26 0.01
C -0.87 1.20 -0.15
C -0.98 1.51 -1.63
O 0.10 1.98 0.40
S 0.12 1.89 2.18
H 0.77 -2.58 1.48
H 1.39 -2.75 -0.16
H -0.36 -2.76 0.12
H -1.37 -0.88 -0.07
H -1.83 1.34 0.37
H -1.73 0.88 -2.11
H -1.26 2.55 -1.75
H -0.02 1.34 -2.11
H 1.53 0.86 0.67

Product (Å), 26.2 kcal/mol from the start
C 0.52 -2.26 0.74
C 0.48 -0.88 0.21
N 1.60 -0.18 -0.02
Br 3.17 -0.69 0.81
N -0.68 -0.35 -0.16
C -0.88 1.14 -0.22
C -0.76 1.63 -1.65
O 0.04 1.78 0.57
S -0.05 1.23 2.26
H 0.72 -2.21 1.80
H 1.31 -2.83 0.26
H -0.44 -2.76 0.58
H -1.48 -0.88 0.14
H -1.89 1.27 0.18
H -1.49 1.15 -2.29
H -0.91 2.71 -1.66
H 0.24 1.41 -2.03
H 1.42 0.84 0.07

Bond lengths, start to saddle to product (Å; atoms in order): S9-H18 1.35, 2.31, 2.67; N3-H18 2.55, 1.03, 1.04